Calculated barriers (gas phase, electronic energies; relative to separate molecules; closed-shell steps only)

# C[C@@H](Cl)[C@]1(P)CCO1
  CC(Cl)C(=P)CCO   barrier 181 ± 2 kJ/mol
  C=CC1(P)CCO1.Cl   barrier 231 ± 2 kJ/mol  (loss of hydrogen chloride)
  C=C(P)C(C)Cl.C=O   barrier 255 ± 9 kJ/mol  (retro-[2+2] cycloaddition)
  C=C.CC(Cl)C(=O)P   barrier 267 ± 2 kJ/mol  (retro-[2+2] cycloaddition)

---

# CO/C=N/C(Cl)Br
  COC(Br)/N=C/Cl   barrier 119 ± 2 kJ/mol  ([1,3] shift of a group)
  COC(Cl)/N=C/Br   barrier 146 ± 2 kJ/mol  ([1,3] shift of a group)
  CN(C=O)C(Cl)Br   barrier 238 ± 3 kJ/mol  ([1,3] shift of a group)

---

# C=C=C(N)NN
  C=C/C(N)=N/N   barrier 167 ± 2 kJ/mol  ([1,3] hydrogen shift)
  C=CC(=N)NN   barrier 196 ± 2 kJ/mol  ([1,3] hydrogen shift)
  C=C=C([NH-])[NH2+]N   barrier 222 ± 2 kJ/mol  ([1,3] hydrogen shift)
  C=C=C([NH3+])[N-]N   barrier 232 ± 2 kJ/mol  ([1,3] hydrogen shift)
  C#CC(=N)NN.[H][H]   barrier 322 ± 2 kJ/mol  (loss of hydrogen)
  C=C=C=N.NN   barrier 397 ± 2 kJ/mol

---

# C[C@@]12C[C@@H]1[C@@H](O)[C@@H]2S
  CC(C=S)C/C=C/O   barrier 238 ± 9 kJ/mol
  C/C(=C/S)CCC=O   barrier 321 ± 2 kJ/mol
  CC1(C(S)C=O)CC1   barrier 332 ± 2 kJ/mol

---

# CCN1SC(N)CC=C1S
  CC[NH+]1SC(N)CC=C1[S-]   barrier 149 ± 3 kJ/mol  ([1,3] hydrogen shift)
  C=C/C(S)=N/CC.NC=S   barrier 182 ± 3 kJ/mol  (retro-[4+2] cycloaddition)
  CC[N+]1([S-])C(S)=CCC1N   barrier 224 ± 3 kJ/mol  ([1,2] shift of a group)
  C=C.NC1CCC(S)=NS1   barrier 226 ± 3 kJ/mol  (loss of ethylene)
  CCN(S)/C(S)=C\C=C\N   barrier 233 ± 3 kJ/mol
  CC/N=C(\S)CCC(N)=S   barrier 257 ± 9 kJ/mol
  C/C=C(/S)N(CC)SC=N   barrier 446 ± 3 kJ/mol

---

# C=C=C(S)/N=c1\[nH]o[nH]os1
  C=C/C(S)=N\c1no[nH]os1   barrier 63 ± 3 kJ/mol  ([1,5] hydrogen shift)
  C=C=C=Nc1no[nH]os1.S   barrier 151 ± 3 kJ/mol  (loss of hydrogen sulfide)
  C#C/C(S)=N\C1NONOS1   barrier 198 ± 3 kJ/mol  ([1,5] hydrogen shift)
  C=C=C(S)[N-]C1=NO[NH2+]OS1   barrier 206 ± 3 kJ/mol  (hydrogen shift)
  CC1=C(/N=c2\[nH]o[nH]os2)S1   barrier 212 ± 3 kJ/mol

---

# C#CC(S)Cl.CC1=C(C=N)C1
  C[C@@]12CC1=CNC=C2[C@H](S)Cl   barrier 110 ± 3 kJ/mol  ([4+2] cycloaddition)
  C[C@@]12CC1=CNC=C2[C@@H](S)Cl   barrier 114 ± 4 kJ/mol  ([4+2] cycloaddition)

---

# CN1SC1[SiH](C)C
  C/N=C\S[SiH](C)C   barrier 173 ± 9 kJ/mol
  CN(C=S)[SiH](C)C   barrier 176 ± 9 kJ/mol

---

# CC1=CCC(N)=C[SiH]1C
  CC1=CCC(=N)C[SiH]1C   barrier 268 ± 3 kJ/mol  ([1,3] hydrogen shift)
  C[Si@@H]1[C@@H]2[C@@H](N)C=C[C@@]21C   barrier 275 ± 3 kJ/mol
  CC1=C[CH-]C([NH3+])=C[SiH]1C   barrier 292 ± 3 kJ/mol  ([1,3] hydrogen shift)
  CC1=CCC#C[SiH]1C.N   barrier 306 ± 3 kJ/mol  (loss of ammonia)
  C/C=C/CC(=N)/C=[SiH]\C   barrier 397 ± 3 kJ/mol

---

# O=C/C(O)=C1\CCOC1
  O=C1[C@@H](O)[C@]12CCOC2   barrier 167 ± 2 kJ/mol
  C=C(CC=O)C(O)C=O   barrier 277 ± 8 kJ/mol
  O=CC(=O)C1CCOC1   barrier 315 ± 2 kJ/mol  ([1,3] hydrogen shift)
  O/C=C(/O)[C@@]12CO[C@@H]1C2   barrier 353 ± 2 kJ/mol

---

# CC(=S)[C@]1(NO)C[C@@H](C)C1
  C[C@@H](S)[C@]1(N=O)C[C@@H](C)C1   barrier 215 ± 3 kJ/mol
  CC(=S)/C(CC(C)C)=N\O   barrier 359 ± 3 kJ/mol

---

# ClC1C=CC1.SC=C=C1CC1
  S=CC(=C1CC1)[C@@H]1CC[C@H]1Cl   barrier 86 ± 3 kJ/mol  (addition)
  SC#CC1([C@@H]2CC[C@H]2Cl)CC1   barrier 134 ± 3 kJ/mol  (addition)